Calculated reactions, lowest barriers found (electronic energies, gas phase; products apart; closed-shell steps only; ±0.7 kcal/mol)

# CC[C@@H](C)CC[C@@H](F)NO

| product | reaction energy (kcal/mol) | barrier (kcal/mol) |
|---|---|---|
| CCC(C)CC/C=N/O.F | 4.7 | 47.9 |
| CCC(C)C/C=C/NO.F | 17.7 | 52.1 |
| CCC(C)CCC(=N)F.O | -31.3 | 65.2 |
| CC[C@@H](C)CCN[C@H](O)F | -34.6 | 85.1 |